Computed reactions and barriers (electronic energies, gas phase; reactants and products apart; closed-shell steps only; machine-learned potential)

reactant: C#CC(C(=C)C)([SH:1])[C:2](C=C)=[O:3]
product: C#C[C@@]1(C(=C)C)[S:1][C@:2]1(C=C)[OH:3]
bonds: broken S1-H4; formed S1-C2, O3-H4
reaction energy: +3 ± 1 kcal/mol
barrier: 31 ± 1 kcal/mol

reactant: C#C[C:1](S)(C(C)=[CH2:2])[C:3](=O)C=[CH2:4]
product: C#C/[C:1](S)=C(/C)[CH2:2][CH2:4]C=[C:3]=O
bonds: broken C1-C3; formed C2-C4
reaction energy: -4 ± 1 kcal/mol
barrier: 38 ± 1 kcal/mol

reactant: C=CC(=O)C(C(=C)C)([C:2]#[CH:1])[SH:3]
product: C=CC(=O)C1(C(=C)C)[C:2](=[CH2:1])[S:3]1
bonds: broken S3-H4; formed C1-H4, C2-S3
reaction energy: -14 ± 1 kcal/mol
barrier: 56 ± 1 kcal/mol

reactant: C=CC(=O)[C:2](S)(C#[CH:1])[C:3](=C)[CH3:4]
product: C=CC(=O)[C:2](S)=C=[CH2:1].C=[C:3]=[CH2:4]
bonds: broken C2-C3, C4-H5; formed C1-H5
reaction energy: +28 ± 1 kcal/mol
barrier: 64 ± 1 kcal/mol

---

reactant: C[N:1]1[O:2][C@@H:3](PN)[C@H:4]1C1CC1
product: C/[N:1]=[CH:4]\C1CC1.NP[CH:3]=[O:2]
bonds: broken N1-O2, C3-C4
reaction energy: -26 ± 1 kcal/mol
barrier: 38 ± 2 kcal/mol

reactant: CN1[C@H](C2CC2)[C@H:2](PN)[O:1]1
product: CN(C(C1CC1)[CH:2]=[PH]=[NH2+])[O-:1]
bonds: broken O1-C2
reaction energy: +19 ± 1 kcal/mol
barrier: 48 ± 2 kcal/mol

reactant: CN1[C@H](C2CC2)[C@H:2]([PH:3]N)[O:1]1
product: CN(C(C1CC1)/[CH:2]=[P:3]/N)[OH:1]
bonds: broken O1-C2, P3-H4; formed O1-H4
reaction energy: -11 ± 1 kcal/mol
barrier: 52 ± 1 kcal/mol

---

reactant: BC(=[CH2:1])[C:2](BC)(CC)[CH2:3][OH:4]
product: B/C([CH3:1])=[C:2](\BC)CC.[CH2:3]=[O:4]
bonds: broken C2-C3, O4-H5; formed C1-H5
reaction energy: +15 ± 1 kcal/mol
barrier: 45 ± 1 kcal/mol

reactant: B[C:1](C(BC)(CC)C[OH:3])=[CH2:2]
product: B[C@@H:1]1[C@](BC)(CC)C[O:3][CH2:2]1
bonds: broken O3-H4; formed C1-H4, C2-O3
reaction energy: -4 ± 1 kcal/mol
barrier: 54 ± 1 kcal/mol

reactant: B[C:1](C(B[CH3:3])(CC)CO)=[CH2:2]
product: B[C@H:1]1[C@](CC)(CO)B[CH2:3][CH2:2]1
bonds: broken C3-H4; formed C1-H4, C2-C3
reaction energy: -8 ± 1 kcal/mol
barrier: 84 ± 1 kcal/mol

reactant: BC(=C)[C:1](BC)(CC)[CH2:2][OH:3]
product: BC(=C)[CH:1](BC)CC.[CH2:2]=[O:3]
bonds: broken C1-C2, O3-H4; formed C1-H4
reaction energy: +18 ± 1 kcal/mol
barrier: 88 ± 1 kcal/mol

---

reactant: C/[N:1]=[CH:2]/[C:3](CP)([NH:4]C)[O:5]C
product: C[NH:1][CH:2](/[C:3](CP)=[N:4]/C)[O:5]C
bonds: broken C3-O5, N4-H6; formed N1-H6, C2-O5
reaction energy: -1 ± 1 kcal/mol
barrier: 41 ± 1 kcal/mol

reactant: CN[C:2](/C=[N:1]/C)(CP)[O:3][CH3:4]
product: CN/[C:2](=C\[NH:1]C)CP.[O:3]=[CH2:4]
bonds: broken C2-O3, C4-H5; formed N1-H5
reaction energy: +15 ± 1 kcal/mol
barrier: 50 ± 1 kcal/mol

reactant: C/N=C/[C:1](CP)([NH:2]C)[O:3]C
product: C/N=C/[C:1](CP)=[N:2]\C.C[OH:3]
bonds: broken C1-O3, N2-H4; formed O3-H4
reaction energy: +11 ± 1 kcal/mol
barrier: 53 ± 1 kcal/mol

reactant: C/N=[CH:1]/C(CP)(OC)[NH:2]C
product: C/N=[C-:1]/C(CP)(OC)[NH2+:2]C
bonds: broken C1-H3; formed N2-H3
reaction energy: +66 ± 1 kcal/mol
barrier: 67 ± 1 kcal/mol

reactant: C/N=[CH:1]/[C:2](CP)(OC)[NH:3]C
product: CN=[CH2:1].CO/[C:2](CP)=[N:3]\C
bonds: broken C1-C2, N3-H4; formed C1-H4
reaction energy: +15 ± 1 kcal/mol
barrier: 78 ± 1 kcal/mol

reactant: C/N=C/[C:1](OC)([CH2:2]P)[NH:3]C
product: C/N=C/[C:1](OC)=[N:3]\C.P[CH3:2]
bonds: broken C1-C2, N3-H4; formed C2-H4
reaction energy: +8 ± 1 kcal/mol
barrier: 98 ± 1 kcal/mol

---

reactant: C[C:1]#C/C(CN)=C(/Cl)C#[N:2]
product: C[C:1]1=C=C(CN)C(Cl)=C=[N:2]1
bonds: formed C1-N2
reaction energy: +38 ± 2 kcal/mol
barrier: 43 ± 1 kcal/mol

reactant: C[C:1]#C/C(C[NH2:2])=[C:3](/Cl)C#N
product: C[C:1]1=C=C([CH:3](Cl)C#N)C[NH:2]1
bonds: broken N2-H4; formed C1-N2, C3-H4
reaction energy: +15 ± 1 kcal/mol
barrier: 87 ± 1 kcal/mol

---

reactant: CC(S)[NH:3][OH:4].ClC[CH:1]1CC[O:2]1
product: CC(S)[NH+:3]([CH:1](CCl)CC[OH:2])[O-:4]
bonds: broken C1-O2, O4-H5; formed C1-N3, O2-H5
reaction energy: -14 ± 1 kcal/mol
barrier: 53 ± 1 kcal/mol